Calculated reaction path (gas phase, electronic energies; ±3 kJ/mol)

C/C=C/C(N)(O)CNC → C/C=C/C(=O)CNC.N (loss of ammonia)

23
reactant, positions in Å
C -0.07 3.13 0.87
C -0.55 1.71 0.85
C -0.37 0.87 -0.18
C -0.81 -0.57 -0.21
N -2.11 -0.79 0.38
O -0.88 -0.95 -1.59
C 0.23 -1.47 0.49
N 1.62 -1.31 0.14
C 1.98 -1.64 -1.23
H 0.64 3.29 1.68
H -0.90 3.82 1.02
H 0.42 3.38 -0.07
H -1.05 1.35 1.74
H 0.15 1.21 -1.06
H -2.09 -1.46 1.13
H -2.54 0.07 0.71
H -1.80 -1.20 -1.72
H -0.07 -2.51 0.30
H 0.14 -1.28 1.56
H 1.92 -0.38 0.37
H 1.66 -2.65 -1.45
H 1.53 -0.98 -1.99
H 3.06 -1.59 -1.33

23
transition state, 163 kJ/mol above the reactant
C -0.12 3.14 0.88
C -0.51 1.70 0.81
C -0.28 0.90 -0.24
C -0.66 -0.56 -0.34
N -2.12 -0.77 0.18
O -0.91 -0.96 -1.62
C 0.27 -1.46 0.48
N 1.68 -1.34 0.18
C 2.05 -1.68 -1.19
H 0.56 3.32 1.71
H -0.99 3.78 1.03
H 0.38 3.45 -0.04
H -1.02 1.29 1.68
H 0.22 1.28 -1.12
H -2.23 -1.50 0.88
H -2.61 0.07 0.45
H -2.14 -1.09 -0.95
H -0.04 -2.49 0.30
H 0.14 -1.24 1.55
H 1.99 -0.40 0.40
H 1.75 -2.71 -1.38
H 1.57 -1.06 -1.95
H 3.13 -1.61 -1.28

23
product, -3 kJ/mol relative to the reactant
C 0.33 3.10 0.66
C 0.18 1.62 0.51
C -0.09 1.01 -0.65
C -0.31 -0.44 -0.79
N -3.12 -0.76 0.52
O -0.83 -0.88 -1.80
C 0.17 -1.38 0.31
N 1.61 -1.40 0.48
C 2.32 -1.77 -0.74
H 1.30 3.34 1.11
H -0.43 3.49 1.34
H 0.25 3.61 -0.29
H 0.26 1.03 1.41
H -0.21 1.58 -1.56
H -3.70 -1.49 0.92
H -3.69 0.07 0.50
H -2.94 -1.02 -0.44
H -0.17 -2.38 0.04
H -0.31 -1.11 1.25
H 1.93 -0.49 0.78
H 2.03 -2.79 -1.01
H 2.12 -1.12 -1.59
H 3.39 -1.77 -0.54

Bond lengths, start to saddle to product (Å; atoms in order): C4-N5 1.45, 1.57, 3.12; O6-H17 0.96, 1.41, 2.52; N5-H17 2.16, 1.17, 1.01


Cc1co[nH]sn1C#N → C/C(=C/[O-])N(C#N)[S+]=N (ring opening)

14
reactant, positions in Å
C 1.50 -0.96 0.64
C 0.48 -0.10 -0.03
C 0.31 -0.06 -1.36
O -0.63 0.64 -2.07
N -1.68 1.09 -1.19
S -0.97 2.08 0.05
N -0.28 0.75 0.84
C -0.97 0.17 1.84
N -1.52 -0.32 2.74
H 1.02 -1.65 1.35
H 2.21 -0.35 1.20
H 2.03 -1.55 -0.10
H 0.97 -0.59 -2.02
H -2.23 1.68 -1.80

14
transition state, 50 kJ/mol above the reactant
C 1.07 -1.27 0.62
C 0.46 -0.11 -0.09
C 0.50 0.05 -1.44
O -0.09 1.05 -2.07
N -1.71 1.07 -1.30
S -1.38 1.92 0.05
N -0.26 0.80 0.71
C -0.36 0.60 2.04
N -0.43 0.48 3.19
H 0.31 -1.89 1.09
H 1.76 -0.95 1.40
H 1.62 -1.88 -0.10
H 0.93 -0.75 -2.04
H -2.18 1.70 -1.95

14
product, -19 kJ/mol relative to the reactant
C 1.04 -1.29 0.56
C 0.31 -0.16 -0.09
C 0.50 0.15 -1.47
O 0.15 1.21 -2.01
N -2.31 1.33 -1.16
S -1.74 1.72 0.18
N -0.43 0.67 0.70
C -0.25 0.66 2.04
N -0.14 0.67 3.19
H 0.36 -1.95 1.09
H 1.78 -0.92 1.28
H 1.57 -1.86 -0.20
H 1.04 -0.62 -2.04
H -1.66 1.19 -1.94

Bond lengths, start to saddle to product (Å; atoms in order): O4-N5 1.44, 1.78, 2.61